Computed activation energies (electronic energies, gas phase; relative to separate molecules; machine-learned potential, ±0.09 eV)

**C=CC=[N+]=[SiH-].CC(=C=O)N=O**

| product | barrier (eV) |
|---|---|
| C=C/C=N\[Si-]=[N+](\O)C(C)=C=O | 1.09 |
| CC(=N\O)/C([O-])=C\C=C/[N+]#[SiH] | 2.91 |